Lowest calculated barriers found (electronic energies, gas phase; reactants and products apart; machine-learned potential)

reaction, barrier, reaction energy (kJ/mol)
[CH2+]/C(C)=C\C(C#N)CO>>C[C+](C)[C@H]1[C@H](O)[C@H]1C#N,59 ± 3,-65 ± 3
S=C1N=C([S-])C1[O+]1CBNCC1>>S=C1C2OCBNCCN1C2=S,194 ± 4,-167 ± 4
S=C1N=C([S-])C1[O+]1CBNCC1>>B1COCCN1.S=CC1=NC1=S,382 ± 9,64 ± 4
C/C(N)=N/CC(S)S>>C/C(N)=N/CC=S.S,183 ± 2,78 ± 2
C/C(N)=N/CC(S)S>>C=NC(C)N.S=CS,234 ± 2,127 ± 2
C/C(N)=N/CC(S)S>>C=NC(C)=N.SCS,275 ± 2,122 ± 2
C/C(N)=N/CC(S)S>>C/C(N)=N/C=C/S.S,284 ± 9,70 ± 2
C/C=C/CN(N)C(F)S>>C/C=C/CN(N)C=S.F,113 ± 3,-26 ± 3
C/C=C/CN(N)C(F)S>>CC[C@H]1CN(N)[C@H](F)S1,204 ± 3,-90 ± 3
C/C=C/CN(N)C(F)S>>C[C@H]1CCN(N)[C@@H](F)S1,220 ± 3,-87 ± 3
C/C=C/CN(N)C(F)S>>C=CCC.N=NC(F)S,227 ± 3,86 ± 3
C=C=C1CP1.S=C1CSC1S>>C/C(SC1SCC1=S)=C1/CP1,160 ± 3,-159 ± 3
C=C=C1CP1.S=C1CSC1S>>C=C(S[C@H]1SCC1=S)[C@@H]1CP1,174 ± 9,-179 ± 3
S=CC1=CN=C=C1>>C1=CC2=CSC2N=1,84 ± 9,72 ± 9
S=CC1=CN=C=C1>>S/C=C1\C#CN=C1,139 ± 9,114 ± 9
S=CC1=CN=C=C1>>C1=NC2=CSC=C12,150 ± 9,-149 ± 9
S=CC1=CN=C=C1>>S=CC1=C=CN=C1,257 ± 9,8 ± 9
S=CC1=CN=C=C1>>S=C=C1C=CN=C1,280 ± 9,-275 ± 9